Calculated relative energies of isomers, kcal/mol (electronic energies, gas phase; best shapes found; ±0.5 kcal/mol)

C[C@@H]1CC(=O)[C@@H]1F ≈ C[C@@H]1CC(=O)[C@H]1F < C=C(O)/C(F)=C/C < C=C(O)/C(F)=C\C < CC1CC(O)=C1F < CC(C)C(F)=C=O
0.0, 0.0, 1.4, 4.8, 12.2, 12.3